Calculated relative energies of isomers, kJ/mol (gas phase, no zero-point energy; best shapes found; ±3 kJ/mol)

N#CC/C([O-])=C/C(F)F  0
N#CC/C=C(\[O-])C(F)F  29
N=C=C/C([O-])=C/C(F)F  127

CC(C)=C(O)C(C)(C)C=O  0
CO[C@@H]1[C@H](C)C(=O)C1(C)C  37
COC(C(C)=C=O)C(C)C  57
CO/C=C(\C)C(O)=C(C)C  67
COC1C(C)=C(O)C1(C)C  81

C#COC(=O)C(O)C(=S)ON  0
C#COC(=O)COC(=S)ON  8
C#COC(=O)[C@@H]1O[C@]1(S)ON  99
C#CO/C(O)=C1\OC1(S)ON  253

CC(=N)N(C)CC(=N)CO  0
CN1CC(=N)COC1(C)N  10
CN1CC(N)=COC1(C)N  14
CNCC(=N)COC(C)=N  26
COC(C)(N)N(C)CC#N  34

C/C(=N/N)C(C)N(C=O)CN  0
C[C@@H]1/C(=N\N)C[C@H](O)N1CN  27
CC(NCN)/C(CC=O)=N\N  68
CCN(CN)C(O)CC#[N+][NH-]  209

N#C/C(=C\CS)SN  0
N=C/C(=C\C=S)SN  58
N=C=C(/C=C/S)SN  93
N=C=C(SN)C1CS1  93